Isomers, calculated energies in eV (gas phase, electronic energies; best shapes found; machine-learned potential)

CS(=O)(=O)/C=C/C(O)Br  0.00
CS(=O)(O)=C/C=C(/O)Br  1.78 ± 0.03
C=S(=O)(O)/C=C/C(O)Br  2.02 ± 0.03
CS(=O)(O)=CC1OC1Br  2.38 ± 0.03

---

C=C1S/C(=N\N)CC1S  0.00
CC(=S)C(S)C=C=NN  1.49 ± 0.03
C[C@@]1(S)S[C@H]1C=C=NN  1.50 ± 0.03
C=C(S)C(S)C=C=NN  1.65 ± 0.03
N[N-]C1=CC(S)C(=[SH+])C1  2.10 ± 0.09
C=C(S)C([S-])CC#[N+]N  3.27 ± 0.09

---

O=C1OC[C@@H](NCCl)C[C@H]1S  0.00
OC1=C(S)CC(NCCl)CO1  0.30 ± 0.03
O=C=C(S)CC(CO)NCCl  0.91 ± 0.03

---

N/C=C(\O)COC(=O)O  0.00
NC(O)C(=O)COC=O  0.26 ± 0.03
NC(OC=O)C(=O)CO  0.31 ± 0.03
N[C@@H]1O[C@@H](O)OCC1=O  0.66 ± 0.03
N[C@@H]1O[C@@H]2OC[C@@]1(O)O2  0.74 ± 0.03
NC1=C(O)COC(O)O1  0.83 ± 0.03
N=CC(=O)COC(O)O  0.98 ± 0.03

---

O/C=C\C(Cl)B(O)O  0.00
OB(O)/C=C/C(O)Cl  0.09 ± 0.02
OB(O)[C@@H]1[C@@H](O)[C@@H]1Cl  0.53 ± 0.02
OB(O)C[C@@H]1O[C@H]1Cl  0.60 ± 0.02

---

S=C=NC/C=C/c1cccs1  0.00
C=CC(SC#N)c1cccs1  0.33 ± 0.03
C=C/C=C1/SC=CC1N=C=S  0.82 ± 0.03

---

C=C[C@@]1(C)SCO[C@H]1C  0.00
C=CC1(C)CCOCS1  0.08 ± 0.03
C=C[C@@]1(C)S[C@@H](O)[C@H]1C  0.18 ± 0.03
C=CC(C)(C=C)SCO  0.66 ± 0.03
C=C[C@@]1(C)C[C@H]1SCO  0.87 ± 0.03

---

CS/C=C/C(O)c1ccco1  0.00
CS/C=C/C(O)=C/C=C\C=O  0.20 ± 0.03
CS[C@@H]1[C@H]2[C@H](O)[C@]23C=C[C@H]1O3  2.07 ± 0.03

---

CSSOCCC#N  0.00
CSSC1=NOCC1  0.92 ± 0.02
C/C=C(\N=O)SSC  2.08 ± 0.03
CSSC1=CC[OH+][N-]1  3.39 ± 0.02

---

C[C@@H]1C=C[C@]2(C)N[C@H]1C2=S  0.00
C=C[C@@H](C)[C@H]1N=C(C)C1=S  0.40 ± 0.03
CC1=C[C@@H]2S[C][C@H](N1)[C@@H]2C  0.64 ± 0.03
C[C@@H]1C=C[C@]2(C)N[C@H]1[C]S2  0.77 ± 0.03
C[C@@H]1C=C[C@@]2(C)[C]S[C@@H]1N2  0.77 ± 0.03
CC/C=C\C1(C)[NH+]=C=C1[S-]  2.24 ± 0.03